Computed reactions, easiest found (gas phase, no zero-point energy; relative to separate molecules; machine-learned potential)

product, barrier, reaction energy (kJ/mol)

**NC(=O)C1NO1.[C-]#[N+][SiH]=C=O**
[C-]#[N+][Si@H]1N[C@@H](C(N)=O)OC1=O	95 ± 9	-499 ± 3